Easiest reactions found, calculated (electronic energies, gas phase; reactants and products apart)

# COCC(O)C(C)=O
  COC[C@H]1O[C@]1(C)O   activation energy 53.4 ± 0.3 kcal/mol; energy change 20.8 ± 0.3 kcal/mol
  CC=O.CO/C=C/O   activation energy 69.7 ± 0.3 kcal/mol; energy change 31.8 ± 0.3 kcal/mol
  COC/C(O)=C(/C)O   activation energy 70.1 ± 0.3 kcal/mol; energy change 12.4 ± 0.3 kcal/mol
  C=C(O)C(O)COC   activation energy 71.0 ± 0.4 kcal/mol; energy change 11.5 ± 0.3 kcal/mol
  C.COCC=O.[C-]#[O+]   activation energy 73.5 ± 0.4 kcal/mol; energy change 21.2 ± 0.3 kcal/mol
  CO/C=C\C(C)=O.O   activation energy 74.4 ± 0.3 kcal/mol; energy change 10.2 ± 0.3 kcal/mol
  CO/C=C/C(C)=O.O   activation energy 75.9 ± 0.3 kcal/mol; energy change 6.8 ± 0.3 kcal/mol
  COCC(O)CC=O   activation energy 86.5 ± 0.3 kcal/mol; energy change 5.5 ± 0.3 kcal/mol
  COC(CO)C(C)=O   activation energy 86.9 ± 0.3 kcal/mol; energy change 2.4 ± 0.3 kcal/mol
  CC=O.COCC=O   activation energy 103.6 ± 0.3 kcal/mol; energy change 23.6 ± 0.3 kcal/mol
  CC(=O)C=O.COC   activation energy 104.4 ± 0.3 kcal/mol; energy change 22.2 ± 0.3 kcal/mol

# B/C=C(/Br)NO.O=C1ON(F)C2=C1C2
  O=C1O[N+](F)([BH2-]/C=C(/Br)NO)C2=C1C2   activation energy -2.1 ± 1.0 kcal/mol; energy change -15.4 ± 1.0 kcal/mol
  [BH2-]=C[C@](Br)(NO)[C@]12CC1=[N+](F)OC2=O   activation energy 14.7 ± 2.2 kcal/mol; energy change -12.1 ± 2.3 kcal/mol

# CCOC=S
  CCSC=O   activation energy 48.0 ± 0.4 kcal/mol; energy change -10.5 ± 0.3 kcal/mol
  C=C.O=CS   activation energy 48.9 ± 0.3 kcal/mol; energy change 18.0 ± 0.4 kcal/mol
  C=C.OC=S   activation energy 69.8 ± 0.4 kcal/mol; energy change 19.0 ± 0.3 kcal/mol
  CC.O=C=S   activation energy 70.8 ± 2.0 kcal/mol; energy change -21.5 ± 0.4 kcal/mol
  C=S.CC=O   activation energy 73.5 ± 0.3 kcal/mol; energy change 23.4 ± 0.3 kcal/mol
  SC1CCO1   activation energy 88.1 ± 0.4 kcal/mol; energy change 17.1 ± 0.4 kcal/mol